Computed reactions, easiest found (gas phase, no zero-point energy; products apart; closed-shell steps only; ±0.5 kcal/mol)

**C=C1CC(SP)O1**

| product | reaction energy (kcal/mol) | barrier (kcal/mol) |
|---|---|---|
| C=C1C=CO1.PS | 33 | 69 |
| C=C=C.O=CSP | 17 | 71 |
| C1[C@@H]2O[C@]13C[PH2]3S2 | 61 | 82 |
| C=CCC(=O)SP | -23 | 95 |

---

**CCC/C(OCNN)=C(\C)S**

| product | reaction energy (kcal/mol) | barrier (kcal/mol) |
|---|---|---|
| CCC/C(O[CH-]N[NH3+])=C(\C)S | 64 | 67 |

---

**C=C1CCC1(O)S**

| product | reaction energy (kcal/mol) | barrier (kcal/mol) |
|---|---|---|
| C=C1CCC1=S.O | 9 | 41 |
| C=C1CCC1=O.S | 8 | 45 |
| C=CCCC(O)=S | -19 | 60 |
| C=C(CC)C(O)=S | -22 | 62 |
| C=C(CC)C(=O)S | -24 | 74 |

---

**CNC(N)(C=O)OC**

| product | reaction energy (kcal/mol) | barrier (kcal/mol) |
|---|---|---|
| C/N=C(/N)C=O.CO | 9 | 43 |
| C=O.CN/C(N)=C/O | 19 | 43 |
| C=O.CN/C(N)=C\O | 21 | 48 |
| CN.CNC(=O)C=O | -9 | 70 |